Calculated reaction energies (gas phase, no zero-point energy; products apart; closed-shell steps only; from a machine-learned potential)

O/C=C/[CH:1]([Cl:2])[CH2:3]Br → O/C=C/[CH:1]=[CH:3]\Br.[ClH:2] (loss of hydrogen chloride): broken C1–Cl2, C3–H4; formed Cl2–H4; energy change 14.2 ± 0.5 kcal/mol

ClC(CBr)/[CH:2]=C/[OH:1] → ClC(CBr)[CH2:2]C=[O:1] ([1,3] hydrogen shift): broken O1–H3; formed C2–H3; energy change -8.4 ± 0.5 kcal/mol

NC1=[C:1]2C[C:2]12[SH:3] → NC1=[CH:1]C[C:2]1=[S:3] (rearrangement): broken C1–C2, S3–H4; formed C1–H4; energy change -49.0 ± 0.5 kcal/mol

NC1=[C:1]2[CH2:2][C:3]12S → NC(=[C:1]=[CH2:2])[C:3]S (rearrangement): broken C1–C3, C2–C3; energy change 8.7 ± 0.4 kcal/mol

N[C:1]1=[C:2]2C[C:3]12[SH:4] → N[C:1]#[C:2]C[CH:3]=[S:4] (rearrangement): broken C1–C3, C2–C3, S4–H5; formed C3–H5; energy change -26.9 ± 0.4 kcal/mol

NC1=[C:1]2[CH2:2][C:3]12S → NC1=[CH:1][CH:2]=[C:3]1S (rearrangement): broken C1–C3, C2–H4; formed C1–H4; energy change -8.5 ± 0.4 kcal/mol

SC12C[C:2]1=C2[NH2:1] → S[C@]12C[C@H:2]1C2=[NH:1] ([1,3] hydrogen shift): broken N1–H3; formed C2–H3; energy change -18.5 ± 0.4 kcal/mol

CCC[CH:1]1N=C(SNC)[CH2:2]1 → CCC/[CH:1]=N/C(SNC)=[CH2:2] (ring opening): broken C1–C2; energy change -1.1 ± 0.7 kcal/mol

CCCC1CC([S:1][NH:2][CH3:3])=[N:4]1 → CCCC1CC(=[S:1])[NH:4]1.[NH:2]=[CH2:3] (fragmentation): broken S1–N2, C3–H5; formed N4–H5; energy change 0.3 ± 0.7 kcal/mol

CCC[CH:1]1[CH2:2][C:3](SNC)=[N:4]1 → CCC[CH:1]=[CH2:2].CNS[C:3]#[N:4] (retro-[2+2] cycloaddition): broken C1–N4, C2–C3; energy change 7.0 ± 0.7 kcal/mol

CNS[C:4]1=N[CH:3]([CH2:2][CH2:1]C)C1 → CNS[CH:4]1C[CH:3]=N1.C[CH:1]=[CH2:2] (loss of propene): broken C1–H5, C2–C3; formed C4–H5; energy change 32.2 ± 0.7 kcal/mol

CCCC1N=[C:2]([S:3][NH:4]C)[CH2:1]1 → CCCC([N+]#[C-:2])[CH3:1].C[N:4]=[S:3] (fragmentation): broken C1–C2, C2–S3, N4–H5; formed C1–H5; energy change 31.9 ± 2.1 kcal/mol

FC1C[CH2:1][N:2]=N1 → FC1C[CH:1]=[NH+:2][N-]1 ([1,2] hydrogen shift): broken C1–H3; formed N2–H3; energy change 15.6 ± 0.4 kcal/mol

C1N=N[CH:1]([F:3])[CH2:2]1 → C1N=N[CH:1]=[CH:2]1.[FH:3] (loss of hydrogen fluoride): broken C1–F3, C2–H4; formed F3–H4; energy change 9.7 ± 0.4 kcal/mol

F[CH:2]1C[CH2:1]N=N1 → F[C:2]1=NN=[CH:1]C1.[H:3][H:4] (loss of hydrogen): broken C1–H3, C2–H4; formed H3–H4; energy change 27.3 ± 0.4 kcal/mol

C1[CH2:1]N=N[CH:2]1[F:3] → C1[CH:1]=NN=[CH:2]1.[FH:3] (loss of hydrogen fluoride): broken C1–H4, C2–F3; formed F3–H4; energy change 5.3 ± 0.4 kcal/mol

C1C[CH:2]([F:3])N=[N:1]1 → C1C[CH:2]=N[N:1]1[F:3] ([1,3] shift of a group): broken C2–F3; formed N1–F3; energy change 39.4 ± 0.4 kcal/mol

C1N=N[CH:1]([F:3])[CH2:2]1 → C1N=N[CH2:1][CH:2]1[F:3] (rearrangement): broken C1–F3, C2–H4; formed C1–H4, C2–F3; energy change 0.1 ± 0.4 kcal/mol

CC(C=[CH2:1])=[C:2]=C(C)CCl → CC1=C[CH2:1]/[C:2]1=C(\C)CCl (ring closure (ring of 4)): formed C1–C2; energy change -5.1 ± 0.6 kcal/mol

C=CC(C)=[C:1]=C(C)[CH2:2]Cl → C=C/C(C)=[CH:1]/C(C)=[CH:2]/Cl ([1,3] hydrogen shift): broken C2–H3; formed C1–H3; energy change -11.5 ± 0.6 kcal/mol

C[C:3](=C=[C:4](C)CCl)[CH:2]=[CH2:1] → C[C:3]#C[CH:4](C)CCl.[CH:1]#[CH:2] (loss of acetylene): broken C1–H5, C2–C3; formed C4–H5; energy change 42.7 ± 0.6 kcal/mol

CC(CCl)=[C:3]=C(C=[CH2:1])[CH3:2] → C/C(CCl)=[C:3]1\C(=C\[CH3:1])[CH2:2]1 (rearrangement): broken C2–H4; formed C1–H4, C2–C3; energy change 14.3 ± 0.6 kcal/mol

CC(=C=[C:2](CCl)[CH3:3])C=[CH2:1] → C/C(C#[C:2]CCl)=C/[CH2:1][CH3:3] ([1,5] shift of a group): broken C2–C3; formed C1–C3; energy change 3.2 ± 0.6 kcal/mol

CC1(N)C(O)=[C:2]([NH2:3])[O:1]/C1=C\Br → CC(N)(C(O)=[C:2]=[NH:3])/C(=C/Br)[OH:1] (rearrangement): broken O1–C2, N3–H4; formed O1–H4; energy change 20.1 ± 0.8 kcal/mol

C[C:1]1([NH2:2])C(O)=C([NH2:3])O/C1=C\Br → C[C:1]1=C(O)C(=[NH:3])O/C1=C\Br.[NH3:2] (loss of ammonia): broken C1–N2, N3–H4; formed N2–H4; energy change -3.3 ± 0.8 kcal/mol

CC1(N)/[C:1](=[CH:2]/Br)OC([NH2:3])=[C:4]1O → C[C@@]1(N)[C@:1]2([CH2:2]Br)OC(=[NH:3])[C@:4]12O (rearrangement): broken N3–H5; formed C1–C4, C2–H5; energy change 20.2 ± 0.8 kcal/mol

C=C/C(C)=[NH+:1]/C(C)=[O:2] → C=C/C(C)=[N:1]/C(C)=[OH+:2] ([1,3] hydrogen shift): broken N1–H3; formed H3–O2; energy change 7.6 ± 0.6 kcal/mol

CC(N)C/C(=[N:1]\C)[NH2:2] → CC(N)CC([NH:1]C)=[NH:2] ([1,3] hydrogen shift): broken N2–H3; formed N1–H3; energy change -2.7 ± 0.6 kcal/mol

C/N=C(/N)C[CH:1]([CH3:2])[NH2:3] → C/N=C(/N)C[CH:1]=[NH:3].[CH4:2] (loss of methane): broken C1–C2, N3–H4; formed C2–H4; energy change 18.2 ± 0.6 kcal/mol